Calculated reactions, lowest barriers found (electronic energies, gas phase; products in contact)

From CC(=O)/C=C/C=[OH+]

| product | barrier (kcal/mol) | reaction energy (kcal/mol) |
|---|---|---|
| CC(=[OH+])/C=C/C=O | 34.6 ± 0.3 | -2.4 ± 0.3 |
| CC1=[O+]C(O)C=C1 | 56.5 ± 2.1 | -20.5 ± 0.3 |
| C=C=O.C=CC=[OH+] | 66.9 ± 0.3 | 20.1 ± 0.3 |
| C=C(O)/C=C/C=[OH+] | 72.1 ± 0.4 | -6.3 ± 0.3 |